Lowest calculated barriers found (electronic energies, gas phase; products apart; machine-learned potential)

product, reaction energy, barrier (kJ/mol)

**C#CCCC(O)(O)NC(C)=O**
C#CCCC(=O)O.CC(=N)O	+50 ± 3	81 ± 3
C#CCCC(=O)NC(C)=O.O	+18 ± 3	188 ± 3
C#CCCC(O)(O)NC(=C)O	+115 ± 3	301 ± 3


**C#CC(O)(O)Cc1ccc(Cl)cc1**
C#CC(=O)Cc1ccc(Cl)cc1.O	+35 ± 4	191 ± 4
C=C1C=CC(Cl)=CC1C=C=C(O)O	+138 ± 4	215 ± 4
C#CC(=O)O.C=C1C=CC(Cl)=CC1	+141 ± 4	246 ± 4
C#C.O=C(O)Cc1ccc(Cl)cc1	-3 ± 4	272 ± 4
C#C[C@@]1(O)CC2=CC=C(Cl)C[C@@H]2O1	+102 ± 4	350 ± 4
C#CC(=O)O.Cc1ccc(Cl)cc1	+7 ± 4	357 ± 4
OC1(O)C=CC2C=C(Cl)C=CC2=C1	-24 ± 4	425 ± 4


**COCCC(O)O**
COCCC=O.O	+57 ± 1	194 ± 1
COC/C=C\O.O	+79 ± 1	282 ± 1
COC/C=C/O.O	+92 ± 1	316 ± 1
COCCC(=O)O.[H][H]	+47 ± 1	347 ± 1
CCOC.O=CO	+16 ± 1	353 ± 1
C.O=CCC(O)O	+3 ± 1	388 ± 8